[1,2] hydrogen shift, calculated barrier and reaction energy (electronic energies, gas phase; closed-shell steps only; ±0.6 kcal/mol)

(barrier, reaction energy; kcal/mol)
C/C=C/C(C#CN)NC | C/C=C/C(=C\[C]N)NC | 52.8 | -2.7
C=N[C@@H]1C[C@H](C(=C)O)CC1=O | C=[NH+]C1=C([O-])CC(C(=C)O)C1 | 68.5 | 12.9
N/N=C(\CO)CCCl | N=[NH+][C-](CO)CCCl | 70.4 | 21.2
C=C(C)N1C=N[C@@](C)(F)[Si@H]1C | C=C(C)N1[C]N[C@@](C)(F)[Si@H]1C | 71.2 | 22.2
C#CC1C=NCC1 | C#CC1[C]NCC1 | 77.7 | 33.4
FC1C=NCC1 | FC1[C]NCC1 | 79.1 | 33.5